Computed reactions, easiest found (electronic energies, gas phase; products apart; ±3 kJ/mol)

reaction, reaction energy, barrier (kJ/mol)
O=C1N=CC(COCO)O1>>O=C=NCC(=O)COCO  4  187
O=C1N=CC(COCO)O1>>O=C=NC(C=O)COCO  17  215
O=C1N=CC(COCO)O1>>C=O.O=C1N=CC(CO)O1  69  215
O=C1N=CC(COCO)O1>>C=C1C=NC(=O)O1.OCO  44  267
O=C1N=CC(COCO)O1>>O=C=N/C=C(\O)COCO  31  309
O=C1N=CC(COCO)O1>>O=C(O)/N=C\C=C\OCO  16  321